Calculated relative energies of isomers, kcal/mol (gas phase, electronic energies; best shapes found; from a machine-learned potential, ±0.6 kcal/mol)

isomer,energy
OP1CCC1Cl,0.0
C[C@H]1[C@@H](Cl)P1O,6.5
C=CC(Cl)PO,9.2
OPC/C=C/Cl,9.9
OP[C@H]1C[C@@H]1Cl,17.0

---

isomer,energy
C=C1SC/C1=C(\N)CC,0.0
C/C=C(/N)C1=C(C)SC1,0.3
C=C1SC(N)(CC)C1=C,1.3
C=C=C(CS)C(=N)CC,12.8
CC1=C(C2(N)CC2)CS1,14.4
C=C=C1[C@H](S)[C@@]1(N)CC,38.3
CCC1(N)CC2=C1CS2,40.7

---

isomer,energy
C/C(F)=C(/F)C(=O)C(C)CN,0.0
C=C(F)[C@H](F)C(=O)[C@H](C)CN,3.1
C=C(F)C(F)/C(O)=C(\C)CN,10.0
C[C@H](CN)C(=O)[C@]1(F)C[C@@H]1F,11.9

---

isomer,energy
CCC(O)CC(C)=S,0.0
CCC(O)/C=C(/C)S,2.6
CCC(O)/C=C(\C)S,4.5

---

isomer,energy
CCC(=N)C(C)C[SiH2]C,0.0
CC[C@H]1NC[SiH2]C[C@@H]1C,0.7
CC/C=N\C[SiH2]CCC,13.9

---

isomer,energy
C=C(C=N)[SiH2]C(C)O,0.0
C=C1CNO[SiH]1CC,0.0
C=C1CNOC(C)[SiH2]1,34.4
C=C[SiH2]C(=C)CNO,43.7
C[C@H]1ON2C[C@@]2(C)[SiH2]1,43.9